Addition, calculated barrier and reaction energy (gas phase, no zero-point energy; relative to separate molecules; closed-shell steps only)

(barrier, reaction energy; kcal/mol)
- Br.C#Cc1ccc(Cl)cc1 → C=C(Br)c1ccc(Cl)cc1: 30.8 ± 0.8, -31.0 ± 0.7
- C=C=CCSC.CB1CC(=O)C1 → C#CC(CSC)C1(O)CB(C)C1: 37.4 ± 0.8, -10.7 ± 0.8
- C#Cc1cccs1.C1=CCC=C1 → C#Cc1sccc1C1C=CCC1: 42.6 ± 0.9, -22.0 ± 0.8
- C#COC(F)(F)F.O → O/C=C/OC(F)(F)F: 43.2 ± 0.6, -38.2 ± 0.6
- C#CB(O)O.CC(=O)O → C=C(O)O/C=C/B(O)O: 49.1 ± 0.7, 2.9 ± 0.7
- C#CCC#N.P → C#CCC(=N)P: 53.5 ± 0.4, -7.5 ± 0.4
- C/C=C1\SC1F.C=C(Cl)C(C)O → C=C(Cl)[C@H](C)O[C@@]1(CC)S[C@H]1F: 54.2 ± 0.8, -22.5 ± 0.8
- C#CB(O)O.C=COC → C#CB(O)OCCOC: 67.5 ± 0.6, -9.1 ± 0.6
- C#Cc1ccccc1.O → OC=C=C1C=CC=CC1: 71.7 ± 0.4, 19.5 ± 0.4
- C#CCC.C=C/C=C/OC → CCC#CCC/C=C/OC: 89.8 ± 0.5, -22.8 ± 0.4